Calculated reactions, lowest barriers found (gas phase, no zero-point energy; relative to separate molecules; closed-shell steps only; ±3 kJ/mol)

reaction, reaction energy, barrier (kJ/mol)
CP(C)C.N#CCC(F)(F)F >> C/N=C(/CC(F)(F)F)P(C)C  4  306
CP(C)C.N#CCC(F)(F)F >> CP(C)CC(=N)CC(F)(F)F  -42  389